Calculated reaction energies (electronic energies, gas phase; reactants and products apart; closed-shell steps only; from a machine-learned potential)

product, reaction energy (kcal/mol)

From CC#CC(C)=N.O=C(Br)P1CN1
CC1=C=C(C)OC(Br)(P2CN2)N1	6.2 ± 0.8
C/C=C(\C(C)=N)N1CP1C(=O)Br	-28.1 ± 0.8

* * *

From C=C(N)C(=O)F.S=C1C=C1
N=C(CC1(S)C=C1)C(=O)F	-10.7 ± 0.7
C=C(NC1(S)C=C1)C(=O)F	-8.9 ± 0.7

* * *

From CPC(C)(C)C(C)O
CC1P(C)C1(C)C.O	8.8 ± 0.6
C=CC(C)(C)PC.O	12.4 ± 0.6
CC=O.CPC(C)C	13.2 ± 0.6
C.C/P=C(\C)C(C)O	16.7 ± 0.6
CPOC(C)C(C)C	-8.9 ± 0.6

* * *

From CC(=O)N/C=C\C(N)O
CC(=O)/N=C/C=C\N.O	10.9 ± 0.6
CC(=O)N/C=C\C=O.N	3.4 ± 0.6
CC(=O)N/C=C\C=N.O	5.6 ± 0.6
CC(=O)/N=C/CC=O.N	21.3 ± 0.6
CC(=O)NC=C=CN.O	31.4 ± 0.6
C=C=O.N=CCC(N)O	41.3 ± 0.6
C.NC(O)/C=C\N=C=O	20.4 ± 0.6

* * *

From CCOC(=C=N)CC
C=C.CCC(=O)C=N	-5.6 ± 0.6
CCOC1(CC)C=N1	8.3 ± 0.6
C.C=C(C#N)OCC	-10.4 ± 0.6

* * *

From C#C/C=C\C(C)(CC)N=C
CC[C@]1(C)[C@H]2C=C=CCN21	16.6 ± 0.7
C#CC/C=C(\C)N=C.C=C	24.9 ± 0.7
C=C=C[C@H]1[C@H](C)[C@]1(C)N=C	2.2 ± 0.7
C=C=C[C@H]1C[C@]1(CC)N=C	5.1 ± 0.7

* * *

From C#CC(O)/C=C/CO
C=C1[C@H](/C=C\O)[C@@H]1O	-2.5 ± 0.3
OC/C=C/C1(O)C=C1	11.6 ± 0.3
C#C[C@H](O)C[C@@H]1CO1	7.7 ± 0.3
OCC1=CC(O)=CC1	-41.9 ± 0.3
C#C.O=C/C=C/CO	11.2 ± 0.3
C=C1OC1/C=C/CO	0.5 ± 0.3
C#CC(O)C=C=C.O	22.7 ± 0.3

* * *

From C/C=C(\Br)N(O)S
C/C=C(\Br)N=S.O	-12.1 ± 2.1